Calculated start, saddle point and product (gas phase, electronic energies; machine-learned potential, ±3 kJ/mol)

CC(=O)N/C=C\C(O)N(C)C → CC(=O)/N=C/C=C/N(C)C.O (loss of water)

Reactant (Å):
C -0.380 -1.280 1.099
C -0.675 -1.064 -0.188
C -0.523 0.262 -0.879
O 0.717 0.908 -0.509
N 0.158 -0.328 1.955
C 0.356 -0.576 3.291
C 0.912 0.586 4.073
O 0.077 -1.639 3.806
N -0.720 0.136 -2.295
C 0.289 -0.675 -2.956
C -0.851 1.427 -2.950
H -0.562 -2.232 1.577
H -1.128 -1.866 -0.750
H -1.280 0.963 -0.517
H 1.421 0.267 -0.647
H 0.449 0.549 1.553
H 1.431 1.307 3.444
H 0.087 1.092 4.575
H 1.586 0.204 4.834
H -0.019 -0.855 -3.984
H 1.273 -0.187 -2.983
H 0.390 -1.635 -2.455
H -1.637 2.003 -2.465
H 0.076 2.010 -2.924
H -1.133 1.269 -3.990

Transition state (Å), 110 kJ/mol above it:
C -0.492 -1.448 0.976
C -0.526 -1.292 -0.376
C -0.509 0.027 -0.940
O 0.996 1.126 0.205
N -0.191 -0.409 1.786
C -0.192 -0.579 3.157
C 0.338 0.603 3.924
O -0.602 -1.585 3.703
N -0.271 0.258 -2.212
C 0.397 -0.716 -3.058
C -0.409 1.600 -2.746
H -0.649 -2.411 1.447
H -0.602 -2.155 -1.018
H -1.014 0.819 -0.413
H 1.895 0.796 0.114
H 0.379 0.403 1.235
H 0.842 1.316 3.276
H -0.498 1.097 4.415
H 1.013 0.246 4.698
H -0.325 -1.288 -3.641
H 1.060 -0.191 -3.741
H 0.985 -1.393 -2.446
H -0.841 2.244 -1.986
H 0.573 1.991 -3.012
H -1.046 1.588 -3.629

Product (Å), at 17 kJ/mol:
C -0.145 -1.422 0.956
C -0.142 -1.324 -0.460
C -0.027 -0.118 -1.101
O 0.260 2.299 1.017
N -0.005 -0.425 1.785
C -0.055 -0.790 3.152
C 0.035 0.396 4.070
O -0.146 -1.927 3.567
N 0.003 0.067 -2.422
C -0.095 -1.056 -3.328
C 0.012 1.403 -2.984
H -0.283 -2.417 1.378
H -0.259 -2.242 -1.016
H 0.054 0.790 -0.519
H 0.993 2.723 1.465
H 0.213 1.394 1.389
H 1.012 0.865 3.952
H -0.713 1.138 3.794
H -0.098 0.082 5.100
H -1.090 -1.504 -3.296
H 0.103 -0.712 -4.340
H 0.639 -1.816 -3.064
H 0.100 2.126 -2.178
H 0.855 1.522 -3.664
H -0.910 1.596 -3.534

Changing bonds at start, saddle and product (Å; atoms numbered as listed): C3–O4 1.45, 2.19, 3.23; N5–H16 1.01, 1.13, 1.87; O4–H16 2.11, 1.40, 0.98


COC(N)/C=C\S → CO.N/C=C\C=S (loss of methanol)

Reactant (Å):
C 1.522 1.177 0.331
O 0.437 0.971 -0.555
C 0.199 -0.417 -0.813
N -0.741 -0.568 -1.878
C -0.291 -1.175 0.395
C -1.136 -0.745 1.338
S -1.901 0.818 1.537
H 1.289 0.818 1.336
H 1.712 2.245 0.361
H 2.418 0.664 -0.032
H 1.154 -0.847 -1.134
H -0.462 -0.017 -2.678
H -1.662 -0.274 -1.584
H 0.039 -2.205 0.463
H -1.437 -1.431 2.119
H -1.258 1.426 0.531

Transition state (Å), 84 kJ/mol above it:
C 1.514 1.185 0.533
O 0.459 1.100 -0.430
C 0.038 -0.572 -0.919
N -0.974 -0.406 -1.800
C -0.258 -1.267 0.337
C -1.146 -0.778 1.238
S -1.930 0.756 1.158
H 1.194 0.752 1.479
H 1.773 2.232 0.665
H 2.372 0.642 0.143
H 0.995 -0.780 -1.382
H -0.778 0.117 -2.636
H -1.873 -0.223 -1.378
H 0.278 -2.187 0.522
H -1.340 -1.383 2.117
H -0.443 1.250 0.085

Product (Å), at -12 kJ/mol:
C 1.694 1.615 0.845
O 0.904 1.692 -0.327
C -0.398 -1.346 -1.190
N -1.119 -0.446 -1.846
C -0.402 -1.543 0.178
C -1.133 -0.794 1.111
S -2.137 0.509 0.849
H 1.588 0.648 1.341
H 1.445 2.404 1.555
H 2.731 1.736 0.540
H 0.234 -1.974 -1.803
H -1.017 -0.341 -2.837
H -1.710 0.185 -1.309
H 0.225 -2.339 0.548
H -1.013 -1.110 2.146
H -0.011 1.543 -0.066

Bond lengths, start to saddle to product (Å; atoms in order): O2–C3 1.43, 1.79, 3.41; S7–H16 1.34, 1.90, 2.53; O2–H16 2.06, 1.05, 0.96